Easiest reactions found, calculated (gas phase, electronic energies; products apart; closed-shell steps only; machine-learned potential)

Reactions of CCC1=CC=COC1C

| product | barrier (kJ/mol) | reaction energy (kJ/mol) | kind |
|---|---|---|---|
| C/C=C(\C=C/C=O)CC | 125 ± 2 | 30 ± 2 | ring opening |
| CCC1=C(C)OCC=C1 | 202 ± 2 | 5 ± 2 | [1,5] hydrogen shift |
| C=C/C(=C\CC=O)CC | 266 ± 2 | 38 ± 2 |  |
| CC[C@@]12C=CCO[C@@H]1C2 | 283 ± 2 | 76 ± 2 |  |
| CC1OCC=CC12CC2 | 324 ± 2 | 55 ± 2 |  |

Reactions of C=C(N)OC/C(CC)=C(/C)Cl

| product | barrier (kJ/mol) | reaction energy (kJ/mol) | kind |
|---|---|---|---|
| C=C(CC)C(C)(Cl)CC(N)=O | 143 ± 3 | -132 ± 3 | [3,3] sigmatropic shift |

Reactions of COC(C)(C#N)OC

| product | barrier (kJ/mol) | reaction energy (kJ/mol) | kind |
|---|---|---|---|
| C=O.COC(C)=C=N | 256 ± 2 | 181 ± 2 | loss of formaldehyde |
| C=C(C#N)OC.CO | 283 ± 2 | 83 ± 2 | loss of methanol |
| CC(=O)C#N.COC | 308 ± 2 | 50 ± 2 |  |
| COC1(C)[C]NCO1 | 350 ± 2 | 125 ± 2 |  |
| CC#N.COC(C)=O | 369 ± 2 | -92 ± 2 |  |